Lowest calculated barriers found (gas phase, no zero-point energy; relative to separate molecules; products apart, ions in contact; closed-shell steps only; machine-learned potential)

From ClCc1cccs1.c1ccoc1

| product | barrier (kcal/mol) | reaction energy (kcal/mol) | kind |
|---|---|---|---|
| ClCC1=C[C@@H]2[C@H](S1)[C@H]1C=C[C@@H]2O1 | 32.4 ± 0.8 | 4.9 ± 0.8 | [4+2] cycloaddition |
| ClC[C@@]12SC=C[C@@H]1[C@H]1C=C[C@@H]2O1 | 32.6 ± 0.8 | 4.6 ± 0.8 | [4+2] cycloaddition |
| ClC[C@@]12C=C[C@@H](S1)[C@H]1OC=C[C@H]12 | 35.0 ± 0.8 | 4.8 ± 0.8 | [4+2] cycloaddition |
| Cl/C=C1\SC=C[C@@H]1[C@@H]1C=COC1 | 48.2 ± 0.9 | 10.9 ± 0.8 | addition |
| Cl/C=C1/SC=C[C@@H]1[C@@H]1CC=CO1 | 50.1 ± 0.8 | 10.7 ± 0.8 | addition |
| ClCc1cc(C2C=CCO2)cs1 | 56.7 ± 0.8 | -4.1 ± 0.8 | addition |


From CC#CCCl.c1ccoc1

| product | barrier (kcal/mol) | reaction energy (kcal/mol) | kind |
|---|---|---|---|
| CC1=C(CCl)[C@@H]2C=C[C@H]1O2 | 27.3 ± 0.7 | -15.2 ± 0.7 | [4+2] cycloaddition |
| C=C=C(CCl)C1C=COC1 | 43.6 ± 0.7 | -5.8 ± 0.7 | addition |
| C/C(=C/CCl)c1ccco1 | 75.8 ± 0.7 | -42.4 ± 0.7 | addition |
| CC#C[C@@H](Cl)[C@@H]1CC=CO1 | 88.8 ± 0.7 | -8.5 ± 0.7 | addition |


From OCCl.c1ccoc1

| product | barrier (kcal/mol) | reaction energy (kcal/mol) | kind |
|---|---|---|---|
| C=O.ClC1C=CCO1 | 37.7 ± 0.6 | 14.2 ± 0.6 |  |
| ClCOC1CC=CO1 | 50.5 ± 0.6 | -5.7 ± 0.6 | addition |
| ClCOC1C=CCO1 | 51.2 ± 0.6 | -2.5 ± 0.6 | addition |
| O[C@@H](Cl)[C@@H]1C=CCO1 | 63.5 ± 0.6 | -7.3 ± 0.6 | addition |


From ClCCl.NN

| product | barrier (kcal/mol) | reaction energy (kcal/mol) | kind |
|---|---|---|---|
| Cl.NNCCl | 48.5 ± 0.4 | -11.0 ± 0.3 |  |


From C=CCCCl.NN

| product | barrier (kcal/mol) | reaction energy (kcal/mol) | kind |
|---|---|---|---|
| CC(CCCl)NN | 49.2 ± 0.5 | -22.1 ± 0.5 | addition |
| NNCCCCCl | 50.2 ± 0.5 | -20.9 ± 0.5 | addition |


From NN.[SiH3]CCl

| product | barrier (kcal/mol) | reaction energy (kcal/mol) | kind |
|---|---|---|---|
| NN[SiH2]CCl.[H][H] | 39.1 ± 0.4 | -9.0 ± 0.3 |  |
| CCl.NN[SiH3] | 44.7 ± 0.4 | -12.4 ± 0.3 |  |
| N[NH2+]C[SiH3].[Cl-] | 50.7 ± 0.4 | -11.5 ± 0.3 | substitution at carbon |


From ClCBr.NN

| product | barrier (kcal/mol) | reaction energy (kcal/mol) | kind |
|---|---|---|---|
| N[NH+]([H-]Br)CCl | 43.6 ± 0.4 | -15.9 ± 0.4 |  |
| Cl.NNCBr | 52.5 ± 0.3 | -11.8 ± 0.3 |  |


From CC(=O)CCl.NN

| product | barrier (kcal/mol) | reaction energy (kcal/mol) | kind |
|---|---|---|---|
| CC(O)(CCl)NN | 25.8 ± 0.5 | -15.9 ± 0.5 | addition |
| CC(=O)C[NH2+]N.[Cl-] | 53.5 ± 0.5 | -9.1 ± 0.5 | substitution at carbon |
| C.NNC(=O)CCl | 65.5 ± 0.5 | -19.0 ± 0.5 |  |